Easiest reactions found, calculated (electronic energies, gas phase; reactants and products apart; closed-shell steps only)

product, reaction energy, barrier (kJ/mol)

**COC1(S)CO1.O=C1C=NOC1**
CO[C@]1(S[C@@H]2NOCC2=O)CO1	-26 ± 4	177 ± 9

**CC(=O)O/C=C/[N+](=O)[O-]**
CC(=O)OC=C=[N+]([O-])O	165 ± 3	258 ± 3
C#COC(C)=O.O=NO	175 ± 3	291 ± 3
CC(=O)O/C=C/ON=O	11 ± 3	296 ± 3

**C=Cc1cccs1**
C1=CC2CC=C2S1	168 ± 2	246 ± 2
C=C=C1CC=CS1	143 ± 2	413 ± 2
C=C1[C@@H]2C=CS[C@H]12	169 ± 2	421 ± 9
C=C=C=C/C=C\S	238 ± 2	433 ± 2
C=C=C1C=CCS1	130 ± 2	443 ± 2
C=C=CC(=S)C=C	192 ± 2	452 ± 2
C=CC#CCC=S	221 ± 2	463 ± 2
C1=CC2(C=C2)SC1	224 ± 2	463 ± 2
C#CCC(=S)C=C	218 ± 2	487 ± 2
C/C=C1\C=C=CS1	284 ± 9	613 ± 2

**C/C=C(/C)COO**
C=C(C)C(C)OO	-14 ± 1	217 ± 2
CCC1(C)COO1	8 ± 1	259 ± 1